Isomers, calculated energies in kcal/mol (gas phase, electronic energies; best shapes found; from a machine-learned potential, ±0.7 kcal/mol)

O[C@H]1N=CC[C@@H]1F  0
O[C@H]1C[C@H](F)C=N1  2
O=C/N=C\CCF  8
N=CCC(F)C=O  10

C=NCC1=C(O)CCC1=O  0
OC1=C2CNCOC2=CC1  16
C=NCC(=C=O)C(=O)CC  20
C=NCC1=C(O)CC=C1O  21
C=NCOC1=C=C(O)CC1  70

CC(=O)C1=NSC(C)CC1=O  0
C=C(O)C1=NSC(C)CC1=O  5
C[C@H]1C[C@]2(O)CC(=O)C2=NS1  23
C[C@H]1CC(=O)[C@]2(CC2=O)NS1  33

C=C(O)C(=C)C(=N)Br  0
CC1(C(=N)Br)CC1=O  11
CC(=O)C1(C)N=C1Br  11
C=C1OC1(C)C(=N)Br  21